Loss of methanethiol, calculated reaction energy and barrier (gas phase, electronic energies; products apart; closed-shell steps only)

(reaction energy, barrier; kcal/mol)
CN[C@](O)(SC)[C@@H](C)O → CNC(=O)C(C)O.CS: -4.7 ± 0.6, 32.6 ± 0.6
CSC(C)(S)CP → CC(=S)CP.CS: 17.1 ± 0.5, 38.9 ± 0.5
CC[C@H](SC)[C@](C)(O)SC → CCC(SC)C(C)=O.CS: 10.4 ± 0.7, 51.5 ± 0.7
CSC(O)C(=N)Cl → CS.N=C(Cl)C=O: 18.3 ± 0.5, 52.2 ± 0.5
CSC(C)(S)CP → C/C(S)=C/P.CS: 19.7 ± 0.5, 63.6 ± 0.5
CSC(C)SC(C)=C=S → C=CSC(C)=C=S.CS: 26.1 ± 0.6, 67.3 ± 2.1